Calculated reaction path (electronic energies, gas phase; ±2 kJ/mol)

CN1CCNC1=O → CN1CCN=C1O ([1,3] hydrogen shift)

Reactant (Å):
C -1.362 1.097 0.974
N -0.474 0.111 0.411
C 0.962 0.257 0.531
C 1.462 -0.868 -0.373
N 0.403 -0.903 -1.367
C -0.786 -0.467 -0.804
O -1.892 -0.566 -1.292
H -1.110 2.104 0.627
H -1.306 1.076 2.060
H -2.372 0.857 0.658
H 1.289 1.235 0.155
H 1.291 0.149 1.562
H 2.427 -0.644 -0.820
H 1.530 -1.806 0.184
H 0.323 -1.680 -2.000

Transition state (Å), 236 kJ/mol above it:
C 0.717 -1.478 -1.147
N 0.163 -0.615 -0.130
C 0.928 0.523 0.399
C -0.150 1.337 1.157
N -1.364 0.943 0.446
C -1.116 -0.179 -0.182
O -2.192 -0.673 -0.673
H -0.064 -2.157 -1.481
H 1.539 -2.057 -0.734
H 1.081 -0.906 -2.004
H 1.346 1.104 -0.429
H 1.739 0.184 1.041
H -0.194 1.042 2.208
H 0.037 2.407 1.102
H -2.526 0.433 0.028

Product (Å), at 73 kJ/mol:
C 0.597 -1.405 -1.116
N 0.139 -0.589 -0.013
C 1.001 0.499 0.446
C -0.007 1.381 1.199
N -1.309 1.073 0.589
C -1.117 -0.018 -0.040
O -2.064 -0.691 -0.707
H -0.200 -2.075 -1.424
H 1.448 -2.000 -0.793
H 0.903 -0.794 -1.972
H 1.423 1.027 -0.419
H 1.815 0.128 1.065
H -0.038 1.119 2.258
H 0.222 2.440 1.116
H -2.875 -0.187 -0.588

Changing bonds at start, saddle and product (Å; atoms numbered as listed): N5–H15 1.00, 1.34, 2.33; O7–H15 2.58, 1.35, 0.96